Loss of acetylene: 7 computed examples (gas phase, no zero-point energy; products apart; closed-shell steps only; ±0.6 kcal/mol)

reaction energy, barrier in kcal/mol
C#CP(CC)/C(C)=C\NN → C#C.CC/P=C(C)/C=N/N: 20.9, 44.0
C=CC(Cl)(Cl)C(=C)C → C#C.CC(C)=C(Cl)Cl: 36.2, 71.5
C=C=C(CN)C(C=C)C=C → C#C.C=C=C(/C=C/C)CN: 32.9, 69.0
C#CC(C)(O)N1CC1 → C#C.CC(=O)N1CC1: 4.5, 55.6
C=CCCCNN → C#C.CCCNN: 37.4, 115.3
C#CC(N)C(C)=C=C(C)O → C#C.CC(O)=C=C(C)C=N: 17.2, 72.4
C=COC(N)=S → C#C.NC(=O)S: 26.9, 56.2